Easiest reactions found, calculated (electronic energies, gas phase; products apart; closed-shell steps only; machine-learned potential)

**C/N=C/OC**
→ CN(C)C=O: energy change -17.6 ± 0.3 kcal/mol   barrier 56.3 ± 0.4 kcal/mol
→ CO.[C-]#[N+]C: energy change 25.1 ± 0.4 kcal/mol   barrier 77.2 ± 0.3 kcal/mol
→ CNC1CO1: energy change 16.4 ± 0.3 kcal/mol   barrier 78.7 ± 2.0 kcal/mol

**COC(=O)C1C=COC=C1**
→ COC(=O)C1C=CO[C]C1: energy change 51.5 ± 0.4 kcal/mol   barrier 70.6 ± 0.4 kcal/mol
→ COC(O)=C1C=COC=C1: energy change 18.5 ± 0.4 kcal/mol   barrier 71.8 ± 0.4 kcal/mol
→ C#C.COC(=O)/C=C/C=O: energy change 45.0 ± 0.5 kcal/mol   barrier 73.1 ± 0.5 kcal/mol
→ O=C1OC[C@@H]2COC=C[C@H]12: energy change -14.8 ± 0.4 kcal/mol   barrier 104.1 ± 0.4 kcal/mol

**CS[C@@H](CC(C)C)[C@H]1ON1C**
→ CSC(CC(C)C)N(C)C=O: energy change -62.0 ± 0.8 kcal/mol   barrier 37.9 ± 2.1 kcal/mol
→ C=N[C@H](O)[C@H](CC(C)C)SC: energy change -40.3 ± 0.8 kcal/mol   barrier 48.5 ± 0.8 kcal/mol
→ CS/C(=C/N(C)O)CC(C)C: energy change -5.2 ± 0.8 kcal/mol   barrier 66.6 ± 0.8 kcal/mol
→ CC(C)/C=C/C1ON1C.CS: energy change 21.3 ± 0.8 kcal/mol   barrier 69.0 ± 0.8 kcal/mol

**C=CP(CC)COC(C)CC**
→ C=CCC.C=CP(CC)CO: energy change 20.0 ± 0.8 kcal/mol   barrier 70.4 ± 0.8 kcal/mol

**C(/Cc1ccccc1)=N/CC1CC1**
→ C1=CC1.C=NCCc1ccccc1: energy change 50.9 ± 0.9 kcal/mol   barrier 71.5 ± 0.9 kcal/mol
→ C/C=C/C/N=C\Cc1ccccc1: energy change -8.2 ± 0.9 kcal/mol   barrier 72.4 ± 2.2 kcal/mol
→ CC/C=C/N=C\Cc1ccccc1: energy change -11.3 ± 0.9 kcal/mol   barrier 76.4 ± 2.2 kcal/mol
→ C1=C[C@@H]2[C@H](C=C1)[C@@H]2/C=N\CC1CC1: energy change 35.1 ± 0.9 kcal/mol   barrier 78.9 ± 2.2 kcal/mol

**O=C(O)C/N=C\c1ccco1**
→ O=C(O)/C=N\C=C1/CC=CO1: energy change 13.9 ± 0.8 kcal/mol   barrier 42.4 ± 0.8 kcal/mol
→ [O-]/C(O)=C\[NH+]=C/c1ccco1: energy change 8.5 ± 0.8 kcal/mol   barrier 69.4 ± 0.8 kcal/mol